Isomers by computed energy, kcal/mol (gas phase, electronic energies; best shapes found; from a machine-learned potential)

| isomer | energy |
|---|---|
| O=C(O)CC1=NNCC1 | 0.0 |
| O=C(O)CC1=CC[NH2+][N-]1 | 39.4 ± 0.6 |
| OC1(O)CC2=CCNN21 | 45.5 ± 0.6 |

---

| isomer | energy |
|---|---|
| N#CCOS(=O)(=O)c1ccccc1 | 0.0 |
| N#CC1OS(=O)(O)=C2C=CC=CC21 | 61.8 ± 0.9 |
| O=S1(=O)OC=C=N[C@H]2C=CC=C[C@@H]21 | 62.8 ± 0.9 |

---

| isomer | energy |
|---|---|
| COCC1=NNCC1 | 0.0 |
| CO/C=C1\CCNN1 | 13.8 ± 0.6 |
| C=CC(COC)N=N | 23.9 ± 0.6 |
| C=[NH+][N-]C(=C)COC | 36.1 ± 0.6 |
| COCC1=CC[NH2+][N-]1 | 39.5 ± 0.6 |

---

| isomer | energy |
|---|---|
| N=C=C(CC=N)/N=C\Cl | 0.0 |
| NC/C=N/C#C/N=C\Cl | 17.0 ± 0.6 |
| Cl/C=N\[C@H]1[C]N[C@@H]2N[C@@H]21 | 27.8 ± 0.6 |
| Cl/C=N\C#CNC1CN1 | 31.1 ± 0.6 |
| Cl/C=N\[C]/C=N\C1CN1 | 42.2 ± 0.6 |

---

| isomer | energy |
|---|---|
| COC(=O)C1=NNCC1 | 0.0 |
| CO/C([O-])=C1/CCN=[NH+]1 | 16.3 ± 0.6 |
| C/C=C(\N=N)C(=O)OC | 22.1 ± 0.6 |
| CO/C(O)=C1/CCN=N1 | 24.5 ± 0.6 |
| COC(=O)C1C[CH-][NH+]=N1 | 25.7 ± 0.6 |
| C=CC(N=N)C(=O)OC | 26.6 ± 0.6 |
| C=[NH+][N-]C(=C)C(=O)OC | 34.5 ± 0.6 |
| COC(=O)C1=CC[NH2+][N-]1 | 40.6 ± 0.6 |
| CO/C([O-])=C1/CC=[NH+]N1 | 55.5 ± 2.1 |

---

| isomer | energy |
|---|---|
| C=C(F)C(N)N(N)C=S | 0.0 |
| N/C=C(\F)CS/C=N/N | 2.8 ± 0.6 |
| N=NCSC/C(F)=C/N | 8.3 ± 0.6 |

---

| isomer | energy |
|---|---|
| C/C(Br)=C1\CNC=C1S | 0.0 |
| C/C(Br)=C1\CNCC1=S | 1.1 ± 0.6 |
| CC(Br)C1=C([S-])C=[NH+]C1 | 3.0 ± 0.6 |
| C=NCC(=S)/C=C(\C)Br | 15.3 ± 0.6 |
| C=NCC(=C=S)C(C)Br | 17.0 ± 0.6 |

---

| isomer | energy |
|---|---|
| C=C(Cl)C(N)OC | 0.0 |
| CO[C@H]1N[C@]1(C)Cl | 9.6 ± 0.5 |
| CO/C=[NH+]/[C-](C)Cl | 38.7 ± 0.5 |

---

| isomer | energy |
|---|---|
| C/C=C(/CSC)NC=O | 0.0 |
| C/C=C(CSC)\N=C\O | 9.1 ± 0.6 |
| CSCC1=N[C@H](O)[C@@H]1C | 21.4 ± 0.6 |
| C=C/C(CSC)=N\CO | 23.7 ± 0.6 |

---

| isomer | energy |
|---|---|
| C[C@H]1CC[C@H](S)S1 | 0.0 |
| CC(S)C/C=C\S | 16.9 ± 0.5 |
| CC(S)CCC=S | 18.0 ± 0.5 |
| C/C=C/CC(S)S | 19.4 ± 0.5 |
| C=CCCC(S)S | 21.6 ± 0.5 |